Computed reactions and their energies (gas phase, electronic energies; reactants and products apart; closed-shell steps only)

**OC1=CCCC1[SiH3]**
  OC1=CCC=C1.[SiH4]   ΔE +25.9 ± 0.5 kcal/mol
  [OH+]=C1CCCC1[SiH2-]   ΔE +28.8 ± 0.5 kcal/mol
  O=C1CCCC1[SiH3]   ΔE -12.8 ± 0.5 kcal/mol
  C=C/C(O)=C/C[SiH3]   ΔE +12.1 ± 0.5 kcal/mol
  C1=CCCC=1.O[SiH3]   ΔE +62.7 ± 0.5 kcal/mol
  O=C=CCCC[SiH3]   ΔE +10.8 ± 0.5 kcal/mol

---

**OB(O)C1=CCCC1Cl**
  Cl.OB(O)C1=CCC=C1   ΔE +19.4 ± 0.6 kcal/mol
  OB(O)C1=CCC(Cl)C1   ΔE +2.8 ± 0.6 kcal/mol
  OB1O[C@@]12CCC[C@H]2Cl   ΔE +36.1 ± 0.6 kcal/mol
  C=CC(B(O)O)C(=C)Cl   ΔE +24.8 ± 0.6 kcal/mol

---

**BOCC(=C)C=C**
  C=C1COBC1C   ΔE -24.0 ± 0.5 kcal/mol
  C=C1CCBOC1   ΔE -26.7 ± 0.5 kcal/mol
  C=CC1CBOC1   ΔE -24.1 ± 0.5 kcal/mol
  B=O.C=CC(=C)C   ΔE -10.5 ± 0.5 kcal/mol
  BOCC1=CCC1   ΔE +9.9 ± 0.5 kcal/mol
  C/C=C1\CBOC1   ΔE -26.6 ± 0.5 kcal/mol
  C/C=C1/CBOC1   ΔE -26.2 ± 0.5 kcal/mol

---

**BOC(C)C(=O)C(C)(C)N**
  C[C@@H]1OBO[C@@H]1C(C)(C)N   ΔE -43.9 ± 0.7 kcal/mol
  BO[C@@H](C)[C@@]1(O)NC1(C)C   ΔE +15.2 ± 0.7 kcal/mol
  BO/C(C)=C(/O)C(C)(C)N   ΔE +14.8 ± 0.7 kcal/mol
  B=O.CCC(=O)C(C)(C)N   ΔE -9.3 ± 0.7 kcal/mol
  BO/C(C)=C(\O)C(C)(C)N   ΔE +10.8 ± 0.7 kcal/mol
  BOCC.CC(C)=N.[C-]#[O+]   ΔE +20.5 ± 0.7 kcal/mol

---

**CC(=O)C1C=C1.CC1NCSP1**
  C[C@@H](OP1SCN[C@@H]1C)C1C=C1   ΔE -24.4 ± 0.8 kcal/mol

---

**[O-]/[O+]=C\CO**
  OOC1CO1   ΔE -12.1 ± 0.2 kcal/mol
  O/C=C/OO   ΔE -19.7 ± 0.2 kcal/mol
  O/C=C\OO   ΔE -22.4 ± 0.2 kcal/mol